Addition, calculated reaction energy and barrier (gas phase, electronic energies; relative to separate molecules; closed-shell steps only)

reaction energy, barrier in eV
C=C=NCCC.Cc1occc1F → C=C=NCCC[C@H]1C=C(F)[C@H](C)O1: -0.28 ± 0.04, 2.93 ± 0.04
C/C(O)=C\ON.C[SiH](Br)C#N → C[C@H](O)[C@@H](N=C=[Si](C)Br)ON: 0.90 ± 0.03, 1.85 ± 0.03
C=C=N/C=C/C.SNC1=CCN1 → C=C=NC[C@H](C)[C@]1(NS)C=CN1: -0.82 ± 0.04, 2.06 ± 0.04
CCC=C=O.ClC1N=CCO1 → CC[C@H](C=O)[C@H]1COC(Cl)=N1: -1.26 ± 0.03, 1.99 ± 0.03
CC(N)=O.CPC(=O)CF → CPC(O)(CF)OC(C)=N: 0.14 ± 0.03, 0.67 ± 0.03
CC(N)(F)C=S.CC1NN=C1P → C[C@H]1NN(SC[C@](C)(N)F)C1=P: -0.76 ± 0.04, 0.77 ± 0.04
N#CC1(F)C=N1.NC1C=CC1 → N=C([C@H]1C=C[C@H]1N)[C@@]1(F)C=N1: -0.76 ± 0.03, 1.30 ± 0.03
C=C(C)N=O.O=NC=C(S)S → C[C@H](C[C@H](N=O)C(=S)S)N=O: -0.90 ± 0.03, 1.06 ± 0.09
C=C=C=O.CC(=O)NN1NO1 → C=C(NN1NO1)OCC=C=O: -0.39 ± 0.03, 1.42 ± 0.03
C/N=C1\OP1.C=NC#CC#N → C=NC#CC(=N)P1O/C1=N\C: -0.52 ± 0.03, 1.35 ± 0.03
C/N=C/CN=O.C=C(O)NNC → C/N=C/CNOCC(=O)NNC: -1.79 ± 0.04, 0.84 ± 0.04
N=CSCN.S=NCN1CN1 → NCSC(N)S/N=C/N1CN1: -1.60 ± 0.09, 0.78 ± 0.09
C/C(N)=C(\N)O.CC1C=CCO1 → C[C@H]1OCC[C@@H]1[C@](C)(N)C(N)=O: -2.11 ± 0.04, 0.90 ± 0.04
CC1=CSNO1.CO/C=N/O → CO[C@H](N=O)[C@]1(C)CSNO1: -0.23 ± 0.03, 1.32 ± 0.03
C=C(C)C1CO1.N#CN(F)N1NO1 → C/C(CC(=N)N(F)N1NO1)=C1/CO1: -0.89 ± 0.04, 1.25 ± 0.04